Loss of ethylene, calculated (gas phase, no zero-point energy; products apart; closed-shell steps only; machine-learned potential, ±2 kJ/mol)

(reaction energy; kJ/mol)
CC#CC(CC)(OC)OC → C=C.CC=C=C(OC)OC: 132
C=C=NC(=C=CC)CC → C=C.C=C=NC#CCC: 139
CCC(O)(Cl)/N=C/C=O → C=C.O=CC/N=C(\O)Cl: 107
CCC(C)C(=S)CCN → C/C=C(\S)CCN.C=C: 122
C=C1C[C@@H]1[C@H](OC)C(=O)CC → C=C.C=C1C[C@@H]1[C@@H](C=O)OC: 142
COC(CCF)(OC)OC → C=C.COC(F)(OC)OC: 53
CCOCC(C)(O)Br → C=C.CC(O)(Br)CO: 67
C=CC(N)C(C)(C)O → C=C.CC(C)(O)C=N: 79
CCSSC#N → C=C.N#CSS: 123
CCC1COCC1=S → C=C.SC1=CCOC1: 126